Computed reactions and barriers (gas phase, no zero-point energy; products apart; closed-shell steps only)

reactant: C/[CH:1]=C/[CH2:2][Si-:3]1C[NH2+:4]1
product: C1[Si-:3]=[NH+:4]1.C[CH2:1]C=[CH2:2]
bonds: broken C2-Si3, N4-H5; formed C1-H5
barrier: 106 ± 2 kJ/mol
reaction energy: 71 ± 2 kJ/mol

reactant: C/C=C/C[Si-]1[CH2:1][NH2+:2]1
product: C/C=C/C[Si](=[CH2:1])[NH2:2]
bonds: broken C1-N2
barrier: 164 ± 2 kJ/mol
reaction energy: -94 ± 2 kJ/mol

reactant: C/[CH:1]=C/[CH2:2][Si-:3]1[CH2:4][NH2+:5]1
product: C[CH:1](C=[CH2:2])[CH2:4][Si-:3]=[NH2+:5]
bonds: broken C2-Si3, C4-N5; formed C1-C4
barrier: 200 ± 3 kJ/mol
reaction energy: -95 ± 2 kJ/mol

reactant: C/C=C/[CH2:1][Si-:2]1[NH2+][CH2:3]1
product: C/C=C/[CH3:1].[NH2+]1[Si-:2]=[CH:3]1
bonds: broken C1-Si2, C3-H4; formed C1-H4
barrier: 344 ± 2 kJ/mol
reaction energy: 144 ± 2 kJ/mol


reactant: CO[C@@H:1]1C(=[S:4])[C@H:3](C)C[O:2]1
product: CO[CH:1]1/C(=[C:3](/C)C[OH:2])[S:4]1
bonds: broken C1-O2, C3-H5; formed C1-S4, O2-H5
barrier: 277 ± 3 kJ/mol
reaction energy: 77 ± 3 kJ/mol

reactant: CO[C@H]1OC[C@@H:1]([CH3:2])[C:3]1=S
product: COC(OC[CH:1]=[CH2:2])[CH:3]=S
bonds: broken C1-C3, C2-H4; formed C3-H4
barrier: 282 ± 3 kJ/mol
reaction energy: 111 ± 3 kJ/mol

reactant: C[C@H]1C(=S)[C@@H:2]([O:1]C)[O:3][CH2:4]1
product: CC(C(=S)[CH:2]=[O:3])[CH2:4][O:1]C
bonds: broken O1-C2, O3-C4; formed O1-C4
barrier: 304 ± 3 kJ/mol
reaction energy: 26 ± 3 kJ/mol

reactant: CO[C@@H:1]1C(=S)[C@H](C)[CH2:3][O:2]1
product: CO[C:1](C(=S)C(C)[CH3:3])=[O:2]
bonds: broken C1-H4, O2-C3; formed C3-H4
barrier: 347 ± 9 kJ/mol
reaction energy: -66 ± 3 kJ/mol


reactant: FCN1C=[CH:1]C=C[CH2:2]1
product: FC[N+]1=C[CH2:1]C=C[CH-:2]1
bonds: broken C2-H3; formed C1-H3
barrier: 218 ± 2 kJ/mol
reaction energy: 109 ± 2 kJ/mol

reactant: F[CH2:3][N:2]1C=CC=[CH:1]C1
product: F[CH2:3][CH:1]1C=CC=[N:2]C1
bonds: broken N2-C3; formed C1-C3
barrier: 275 ± 2 kJ/mol
reaction energy: 0 ± 2 kJ/mol

reactant: F[CH2:2]N1C=CC=[CH:1]C1
product: F/[CH:2]=[N+]1\[CH-]C=C[CH2:1]C1
bonds: broken C2-H3; formed C1-H3
barrier: 310 ± 9 kJ/mol
reaction energy: 136 ± 2 kJ/mol


reactant: CCN/[N:1]=C/[NH2:2]
product: CCN[NH:1]C=[NH:2]
bonds: broken N2-H3; formed N1-H3
barrier: 197 ± 2 kJ/mol
reaction energy: 4 ± 2 kJ/mol

reactant: CC[NH:1]/N=[CH:2]/N
product: CC[NH2+:1]/N=[C-:2]/N
bonds: broken C2-H3; formed N1-H3
barrier: 207 ± 2 kJ/mol
reaction energy: 173 ± 2 kJ/mol

reactant: N/[CH:4]=N/[NH:3][CH2:2][CH3:1]
product: N[CH2:4]N=[NH:3].[CH2:1]=[CH2:2]
bonds: broken C1-H5, C2-N3; formed C4-H5
barrier: 263 ± 2 kJ/mol
reaction energy: 133 ± 2 kJ/mol

reactant: N/C=N/[NH:3][CH2:2][CH3:1]
product: N/C=N/[N:3]=[CH2:2].[CH4:1]
bonds: broken C1-C2, N3-H4; formed C1-H4
barrier: 366 ± 9 kJ/mol
reaction energy: 39 ± 2 kJ/mol